Reactions found by calculation (gas phase, electronic energies; relative to separate molecules; products apart, ions in contact; ±1.8 kJ/mol)

NC(=O)[SiH2:1][Cl:2].[NH3:3]>>NC(=O)[SiH2:1][NH3+:3].[Cl-:2]
broken Si1–Cl2; formed Si1–N3
barrier 39 kJ/mol   ΔE +27 kJ/mol

N[C:1]([SiH2]Cl)=[O:2].[NH3:3]>>N[C:1]([SiH2]Cl)([OH:2])[NH2:3]
broken N3–H4; formed C1–N3, O2–H4
barrier 185 kJ/mol   ΔE +20 kJ/mol


N#CC[SiH2:1][Cl:2].[NH3:3]>>N#CC[SiH2:1][NH2:3].[ClH:2]
broken Si1–Cl2, N3–H4; formed Si1–N3, Cl2–H4
barrier 50 kJ/mol   ΔE +40 kJ/mol

N#CC[SiH2:1]Cl.[NH3:2]>>N#CC[SiH:1](Cl)[NH2:2].[H:3][H:4]
broken Si1–H3, N2–H4; formed Si1–N2, H3–H4
barrier 152 kJ/mol   ΔE -51 kJ/mol

Cl[SiH2]C[C:1]#[N:2].[NH3:3]>>Cl[SiH2]C[C:1](=[NH:2])[NH2:3]
broken N3–H4; formed C1–N3, N2–H4
barrier 231 kJ/mol   ΔE -48 kJ/mol

Cl[SiH2:1]C[C:2]#[N:3].[NH3:4]>>Cl[SiH:1](C[CH:2]=[NH:3])[NH2:4]
broken Si1–H5, N4–H6; formed Si1–N4, C2–H5, N3–H6
barrier 247 kJ/mol   ΔE -123 kJ/mol